Calculated relative energies of isomers, kcal/mol (gas phase, no zero-point energy; best shapes found; ±0.4 kcal/mol)

| isomer | energy |
|---|---|
| C=CC1=CC(C)C=CO1 | 0.0 |
| C=C=C1CC(C)C(=C)O1 | 20.2 |
| C#CC(C)CC(=O)C=C | 20.3 |
| C=CC(=C)OC=C=CC | 39.8 |
| C#CC(C)CC(O)=C=C | 45.9 |
| CC1CC2=CCC1=CO2 | 99.0 |